[1,6] hydrogen shift, calculated (electronic energies, gas phase; closed-shell steps only; from a machine-learned potential)

reaction energy, barrier in eV
- C=CSC(=C=N)C(P)[SiH2]N → C/C=[S+]\[C-](C#N)C(P)[SiH2]N: 0.09 ± 0.03, 1.08 ± 0.03
- C/C=C(\C)N(C)/C(C)=C\N → CC/C(C)=[N+](\C)[C-](C)C=N: 0.93 ± 0.03, 1.85 ± 0.03
- C=C(C)C1=C(NC)C1 → C=[NH+][C-]1CC1=C(C)C: 1.19 ± 0.02, 2.25 ± 0.02
- SC1=C2C=C[C]N2S1 → S=C1SN2C=CC=C12: -2.64 ± 0.03, 2.55 ± 0.03
- C=C1CC(SNC)C1=O → C/N=[S+]/C1CC(C)=C1[O-]: 1.68 ± 0.09, 2.85 ± 0.09